Addition, calculated (gas phase, electronic energies; relative to separate molecules; closed-shell steps only)

(barrier, reaction energy; eV)
- BC.N#CC1CCC1 → CBN=CC1CCC1: 0.16 ± 0.02, -1.62 ± 0.02
- COC(=O)C#N.NO → COC(O)(C#N)NO: 1.51 ± 0.02, -0.08 ± 0.02
- C=C1CC1=S.NC1CC1(F)F → FC1(F)C[C@@H]1NC[C@@H]1CC1=S: 1.52 ± 0.03, -1.17 ± 0.03
- N#Cc1ccco1.Nc1ccccc1 → N=C1C=CC=CC1C(=N)c1ccco1: 1.68 ± 0.04, 0.70 ± 0.04
- C=P.CS(=O)(=O)C#N → C=S(=O)(C#N)OPC: 1.70 ± 0.03, 0.41 ± 0.02
- BC.N#Cc1ccccc1 → CBC1C=CCC(C#N)=C1: 1.73 ± 0.03, -0.03 ± 0.03
- CS(=O)(=O)C#N.NN → CS(=O)(O)(C#N)NN: 1.90 ± 0.03, 1.44 ± 0.03
- N#CC#N.NO → N#CC(=N)NO: 1.99 ± 0.02, -0.79 ± 0.02
- N#CCCO.c1c[nH]cn1 → N=C(CCO)n1ccnc1: 1.99 ± 0.03, -0.25 ± 0.03
- CCO.N#CC(=O)O → CCOC(=N)C(=O)O: 2.07 ± 0.02, -0.90 ± 0.02
- CCNPN.CN/C(C)=C/Cl → CCN(PN)C(C)(CCl)NC: 2.12 ± 0.04, -0.58 ± 0.03
- N#CC(N)=O.[SiH4] → N=C=C(N)O[SiH3]: 2.12 ± 0.02, 0.11 ± 0.02
- N#Cc1ccco1.Nc1ccccc1 → N#CC1=C[C@@H]([C@H]2C=CC=CC2=N)CO1: 2.18 ± 0.04, 0.91 ± 0.04
- N#CC#N.S → N#CC(=N)S: 2.29 ± 0.02, -0.50 ± 0.02
- N#CF.P → F/C=N\P: 2.32 ± 0.09, -1.49 ± 0.01
- Cl.N#Cc1ccncc1 → N#CC1=CC=NC(Cl)C1: 2.35 ± 0.03, 0.57 ± 0.03
- C1=CCC=C1.N#CC(=O)O → N#CC(O)OC1C=CC=C1: 2.48 ± 0.03, 0.46 ± 0.03
- CCO.COc1ccc(C#N)cc1 → CCOC1CC(OC)=CC=C1C#N: 2.74 ± 0.04, 0.52 ± 0.04
- N#CCO.Nc1ccccc1 → NC1=CCC(N=C=CO)C=C1: 2.80 ± 0.03, 1.89 ± 0.03
- N#Cc1ccc(C#N)cc1.S → N#CC1=C[C@@H](S)[C@H](C#N)C=C1: 2.84 ± 0.09, 0.70 ± 0.03
- N#CCN.c1ccoc1 → N#CCNC1CC=CO1: 2.84 ± 0.03, -0.26 ± 0.03
- C=CCC#N.C=CN(C)C → CC(/C=C/CC#N)N(C)C: 2.85 ± 0.03, -0.89 ± 0.03
- F.N#Cc1ccc(Cl)cc1 → N#CC1=CC=C(Cl)C(F)C1: 2.86 ± 0.03, 0.86 ± 0.03
- C=CCC#N.CN(C)C → C=CCC(=N)CN(C)C: 3.17 ± 0.03, -0.32 ± 0.03
- F.N#Cc1ccc(F)cc1 → F/N=C/c1ccc(F)cc1: 3.92 ± 0.03, 1.85 ± 0.03